Isomers, calculated energies in eV (electronic energies, gas phase; best shapes found; from a machine-learned potential, ±0.03 eV)

CC1=C(F)C(C)CCS1  0.00
C=C[C@H](C)[C@H](F)C(C)=S  0.84
C/C=C(\F)C(C)CC=S  0.87
C/C=C(/F)C(C)CC=S  0.92
C=CC(C)/C(F)=C(/C)S  0.98

---

CC(=O)OOCCS  0.00
CC(=O)SCCOO  0.12
C=C(O)SCCOO  1.01